Retro-[2+1] cycloaddition, calculated (gas phase, no zero-point energy; products apart; machine-learned potential, ±0.02 eV)

barrier, reaction energy in eV
- N[C@@]1(O)O[C@H]1S → NC(=O)O.[CH]S: 1.52, 1.19
- C[C@@]1(F)C[C@@H]2C(=O)[C@@H]21 → CC1(F)C=CC1.[C-]#[O+]: 1.56, -0.51
- O=C1OC1(F)CCl → O=C(F)CCl.[C-]#[O+]: 0.84, -1.22
- C=COC1(C)CC1=N → C=COC(=C)C.[C-]#[NH+]: 1.82, 0.10